Calculated reactions and barriers (gas phase, electronic energies; closed-shell steps only; machine-learned potential, ±0.9 kcal/mol)

CC([CH:1](Br)CC[c:2]1cccc[cH:3]1)=[CH2:4] → CC1=[C:1](Br)CC[C:2]2(C=CC=C[CH2:3]2)[CH2:4]1 (rearrangement): broken C1–H5; formed C2–C4, C3–H5; barrier 66.7 kcal/mol; ΔE = +13.5 kcal/mol

C[C:2](C(Br)C[CH2:1]c1ccccc1)=[CH2:3] → C[C@H:2]1[C@H](Br)C[C@@H:1](c2ccccc2)[CH2:3]1 (rearrangement): broken C1–H4; formed C1–C3, C2–H4; barrier 103.2 kcal/mol; ΔE = -13.2 kcal/mol